Isomers by computed energy, kcal/mol (gas phase, no zero-point energy; best shapes found; ±0.6 kcal/mol)

C[O+]1CCC(C)(Br)CC1 < C/[O+]=C/C(C)(C)C(C)Br < C[C@H](Br)[C@]1(C)CC[O+]1C < COCC[C@@]1(C)[Br+][C@H]1C
0.0, 1.1, 9.8, 12.6

---

CCC(C)C(=O)CN < CCCCC(=O)CN < CCC(C)/C(O)=C/N < CC/C(C)=C(\O)CN < C/C=C\C(C)(O)CN < CC[C@@H]1C[C@@]1(O)CN
0.0, 1.4, 8.1, 9.4, 12.7, 19.4